Lowest calculated barriers found (electronic energies, gas phase; reactants and products apart; closed-shell steps only)

Start: CC[C@H](O)[C@]1(O)CO1
- CCC(O)C(=O)CO: barrier 40 ± 1 kcal/mol; reaction energy -19 ± 1 kcal/mol
- CCC(O)C(=O)OC: barrier 65 ± 1 kcal/mol; reaction energy -29 ± 1 kcal/mol
Start: C=C(CC(O)(F)F)OC
- C=C(C)OC.O=C(F)F: barrier 32 ± 1 kcal/mol; reaction energy +12 ± 1 kcal/mol
- C=C(CC(=O)F)OC.F: barrier 44 ± 1 kcal/mol; reaction energy +5 ± 1 kcal/mol
- C=C(/C=C(/O)F)OC.F: barrier 69 ± 1 kcal/mol; reaction energy +28 ± 1 kcal/mol
- CCC(=O)CC(O)(F)F: barrier 72 ± 1 kcal/mol; reaction energy -24 ± 1 kcal/mol
- COC1COC(F)(F)C1: barrier 85 ± 1 kcal/mol; reaction energy -1 ± 1 kcal/mol
Start: C=C(O)CSCN
- C=C(C)O.NC=S: barrier 42 ± 1 kcal/mol; reaction energy +4 ± 1 kcal/mol
- C=C(O)CS.C=N: barrier 51 ± 1 kcal/mol; reaction energy +23 ± 1 kcal/mol
- C=C(O)C[NH2+]C[S-]: barrier 55 ± 1 kcal/mol; reaction energy +26 ± 1 kcal/mol
- C=C(O)C=S.CN: barrier 58 ± 1 kcal/mol; reaction energy +18 ± 1 kcal/mol
- CC1(O)CSCN1: barrier 58 ± 1 kcal/mol; reaction energy -16 ± 1 kcal/mol
- CC(=O)CSCN: barrier 61 ± 1 kcal/mol; reaction energy -12 ± 1 kcal/mol
- C=C=O.[CH2-][SH+]CN: barrier 74 ± 1 kcal/mol; reaction energy +74 ± 1 kcal/mol
Start: CC(C)(O)[SiH2]CO
- CC(C)[SiH](O)CO: barrier 49 ± 1 kcal/mol; reaction energy -42 ± 1 kcal/mol
- CC1(C)O[SiH]1CO.[H][H]: barrier 63 ± 1 kcal/mol; reaction energy +20 ± 1 kcal/mol
- CC(C)(O)[SiH]1CO1.[H][H]: barrier 63 ± 1 kcal/mol; reaction energy +22 ± 1 kcal/mol
- CC(C)(O)C[SiH2]O: barrier 64 ± 2 kcal/mol; reaction energy -47 ± 1 kcal/mol
- CC1(C)O[SiH2]1.CO: barrier 66 ± 1 kcal/mol; reaction energy +14 ± 1 kcal/mol
- C=C(C)[SiH2]CO.O: barrier 67 ± 1 kcal/mol; reaction energy +13 ± 1 kcal/mol
- CC(C)=[SiH]CO.O: barrier 71 ± 1 kcal/mol; reaction energy +33 ± 1 kcal/mol
- C1O[SiH2]1.CC(C)O: barrier 72 ± 1 kcal/mol; reaction energy +15 ± 1 kcal/mol
- C.CC(=O)[SiH2]CO: barrier 86 ± 1 kcal/mol; reaction energy +12 ± 1 kcal/mol
Start: C=NC/N=C1/CC(C)C=CO1
- CC1=CC2CNCN=C(C1)O2: barrier 66 ± 1 kcal/mol; reaction energy -7 ± 1 kcal/mol
- C=NCN=C=CC(C)CC=O: barrier 78 ± 1 kcal/mol; reaction energy +23 ± 1 kcal/mol
Start: C=C1N2CC12N.NC(N)(S)C=O
- CC1=NCC1=N.NC(N)(S)C=O: barrier 14 ± 1 kcal/mol; reaction energy -34 ± 1 kcal/mol
- C=C1N2CC12NC=O.NC(N)S: barrier 72 ± 1 kcal/mol; reaction energy -6 ± 1 kcal/mol
Start: CON1C=N[C@H](OCl)[C@H]1C
- C=O.C[C@H]1N=CN[C@@H]1OCl: barrier 43 ± 1 kcal/mol; reaction energy -25 ± 1 kcal/mol
- COn1cncc1C.OCl: barrier 46 ± 1 kcal/mol; reaction energy +3 ± 1 kcal/mol
Start: C=C(O)C(C)(CN)C(=C)CC
- C=C=O.CC/C(C)=C(/C)CN: barrier 48 ± 1 kcal/mol; reaction energy +19 ± 1 kcal/mol
- C=C(CC)C(C)(CN)C(C)=O: barrier 62 ± 1 kcal/mol; reaction energy -8 ± 1 kcal/mol
- C=C(O)C(C)C(=C)CC.C=N: barrier 104 ± 1 kcal/mol; reaction energy +24 ± 1 kcal/mol